Easiest reactions found, calculated (gas phase, no zero-point energy; reactants and products apart; closed-shell steps only)

Start: C=CC(C)(CF)N(C)CC
- C/C=C(/C)CF.C=NCC: barrier 58.9 ± 0.8 kcal/mol   reaction energy 9.3 ± 0.7 kcal/mol
- C=[C-]C(C)(CF)[NH+](C)CC: barrier 66.0 ± 0.7 kcal/mol   reaction energy 58.1 ± 0.8 kcal/mol  ([1,3] hydrogen shift)
- C=C.C=CC(C)(CF)NC: barrier 68.0 ± 0.7 kcal/mol   reaction energy 17.1 ± 0.7 kcal/mol  (loss of ethylene)
- CCN(C)[C@]1(CF)C[C@@H]1C: barrier 80.9 ± 0.7 kcal/mol   reaction energy 0.3 ± 0.7 kcal/mol


Start: CC(S)/C(N)=C/SS
- C[C@H]1S[C@@]1(N)CSS: barrier 38.2 ± 0.6 kcal/mol   reaction energy 2.1 ± 0.6 kcal/mol
- CC(S)C(=N)C=S.S: barrier 39.1 ± 0.6 kcal/mol   reaction energy 26.2 ± 0.6 kcal/mol  (loss of hydrogen sulfide)
- C/C(S)=C(/N)C=S.S: barrier 52.6 ± 0.6 kcal/mol   reaction energy 18.8 ± 0.6 kcal/mol  (loss of hydrogen sulfide)
- C/C(S)=C(\N)C=S.S: barrier 53.2 ± 0.6 kcal/mol   reaction energy 20.5 ± 0.6 kcal/mol  (loss of hydrogen sulfide)
- C=C/C(N)=C/SS.S: barrier 67.6 ± 2.1 kcal/mol   reaction energy 21.0 ± 0.6 kcal/mol  (loss of hydrogen sulfide)


Start: CC1=C2C(=S)C12.O=C(S)C(=O)Cl
- CC1=CC(=S)C1SC(=O)C(=O)Cl: barrier -5.0 ± 0.8 kcal/mol   reaction energy -78.0 ± 0.8 kcal/mol
- C[C@H]1C2=C(SSC(=O)C(=O)Cl)[C@H]21: barrier 37.6 ± 0.8 kcal/mol   reaction energy -20.7 ± 0.9 kcal/mol  (addition)


Start: CC1CSN1N.O=COC#CF
- CC1CSN1[NH2+]/C(F)=[C-]/OC=O: barrier 20.3 ± 0.8 kcal/mol   reaction energy 0.1 ± 0.8 kcal/mol  (addition)


Start: CO/C(O)=C/C(C)(C)N=N
- COC(O)C=C(C)C.N#N: barrier 24.1 ± 0.7 kcal/mol   reaction energy -47.9 ± 0.7 kcal/mol  (loss of nitrogen)
- COC(=O)CC(C)(C)N=N: barrier 26.0 ± 0.7 kcal/mol   reaction energy -23.2 ± 0.7 kcal/mol
- CC(C)(C=C=O)N=N.CO: barrier 47.7 ± 0.7 kcal/mol   reaction energy 17.6 ± 0.7 kcal/mol  (loss of methanol)


Start: C=NC(/C=N/N)CO
- C=N/C=C/NN.C=O: barrier 41.2 ± 0.6 kcal/mol   reaction energy 27.9 ± 0.6 kcal/mol  (loss of formaldehyde)
- C/N=C/C=N/N.C=O: barrier 46.3 ± 0.6 kcal/mol   reaction energy 14.5 ± 0.6 kcal/mol  (loss of formaldehyde)
- NN1CN=C(CO)C1: barrier 51.2 ± 0.6 kcal/mol   reaction energy -9.8 ± 0.6 kcal/mol
- N/N=C/C1COCN1: barrier 59.8 ± 0.6 kcal/mol   reaction energy -6.5 ± 0.6 kcal/mol
- C=NC(C#N)CO.N: barrier 62.2 ± 0.6 kcal/mol   reaction energy -15.9 ± 0.6 kcal/mol  (loss of ammonia)
- CN1[C@H](CO)[C@H]1N=N: barrier 64.5 ± 0.6 kcal/mol   reaction energy 16.9 ± 0.6 kcal/mol
- C=N/C(=C/NN)CO: barrier 65.6 ± 0.6 kcal/mol   reaction energy 8.9 ± 0.6 kcal/mol  ([1,3] hydrogen shift)


Start: CCC(=C=NS)C#CO
- CCC(=C=C(O)S)C#N: barrier 25.3 ± 2.1 kcal/mol   reaction energy -42.6 ± 0.6 kcal/mol  ([1,5] shift of a group)
- CCC(=C=CO)C#[N+][S-]: barrier 32.9 ± 0.6 kcal/mol   reaction energy -18.5 ± 0.6 kcal/mol  ([1,6] hydrogen shift)
- CCC(C#CO)C#[N+][S-]: barrier 42.4 ± 0.6 kcal/mol   reaction energy -6.3 ± 0.6 kcal/mol  ([1,4] hydrogen shift)
- CCC(=C=[NH+]S)C#C[O-]: barrier 44.0 ± 0.6 kcal/mol   reaction energy 6.2 ± 0.6 kcal/mol  ([1,6] hydrogen shift)
- CC/C(C#CO)=C/N=S: barrier 52.1 ± 0.6 kcal/mol   reaction energy -0.9 ± 2.1 kcal/mol  ([1,3] hydrogen shift)
- CCC1=C(C=O)C/1=N\S: barrier 57.8 ± 0.6 kcal/mol   reaction energy -9.3 ± 0.6 kcal/mol


Start: C/N=C(/C)C(C)(O)CCCl
- C=C(NC)C(C)(O)CCCl: barrier 65.3 ± 0.7 kcal/mol   reaction energy -2.9 ± 0.7 kcal/mol  ([1,3] hydrogen shift)